Calculated reactions, lowest barriers found (gas phase, electronic energies; reactants and products apart; closed-shell steps only)

product, reaction energy, barrier (eV)

Start: NCOc1ccccc1.[SiH4]
[H][H].[SiH3]NCOc1ccccc1	-0.19 ± 0.03	2.08 ± 0.03
NCOC1([SiH3])C=CCC=C1	0.55 ± 0.03	2.16 ± 0.03
NCOC1=CCC=CC1[SiH3]	0.10 ± 0.03	2.23 ± 0.03
NCO[C@H]1C=C[C@H]([SiH3])C=C1	0.37 ± 0.03	2.25 ± 0.03
NCOC1=CC([SiH3])C=CC1	0.27 ± 0.03	2.29 ± 0.03

* * *

Start: NP1CC1
CCP=N	0.04 ± 0.01	2.60 ± 0.09
NC1CP1	0.53 ± 0.01	4.50 ± 0.02